Lowest calculated barriers found (electronic energies, gas phase; reactants and products apart; ±3 kJ/mol)

reactant: C/N=C1\C[C@@H]2C=C(O)[C@H]1OC2
product: C/N=C1/C=C(O)C=CC1.C=O
reaction energy: 59 kJ/mol
barrier: 163 kJ/mol

reactant: C/N=C1\C[C@@H]2C=C(O)[C@H]1OC2
product: C=C1[C@@H]2OCC=C[C@]2(O)N1C
reaction energy: 64 kJ/mol
barrier: 236 kJ/mol

reactant: C/N=C1\C[C@@H]2C=C(O)[C@H]1OC2
product: C/N=C1/COCC(C=C=O)C1
reaction energy: 36 kJ/mol
barrier: 357 kJ/mol

* * *

reactant: C#CC1=[S+][BH2-]1.O=Nn1[nH][nH][nH]s1
product: O=[N+](C=C=C1[BH2-]S1)n1[nH][nH][nH]s1
reaction energy: -80 kJ/mol
barrier: 76 kJ/mol